Isomers by computed energy, eV (gas phase, electronic energies; best shapes found; from a machine-learned potential, ±0.02 eV)

| isomer | energy |
|---|---|
| C=C(F)CCC(C)=O | 0.00 |
| CC1CC=C(F)CO1 | 0.21 |
| C/C=C/C=C(/F)CO | 0.68 |
| C/C=C\C=C(\F)CO | 0.72 |
| C=CC/C=C(/F)CO | 0.96 |

| isomer | energy |
|---|---|
| C[C@H]1CC[C@@H]2S[C@]12C | 0.00 |
| C[C@H]1CCC(=S)[C@@H]1C | 0.03 |
| CC1=C(S)CCC1C | 0.08 |
| CCC(C)C(C)=C=S | 0.97 |

| isomer | energy |
|---|---|
| CCC1=CC=NCC1(C)C | 0.00 |
| CCC1C=CN=CC1(C)C | 0.17 |
| C[C@H]1[C@H]2C=NCC(C)(C)[C@@H]12 | 0.47 |
| C=N/C=C\C(CC)=C(C)C | 1.03 |

| isomer | energy |
|---|---|
| CCC(C=O)CF | 0.00 |
| CC/C(=C\F)CO | 0.42 |
| CC/C(=C/F)CO | 0.45 |
| CCC1(F)COC1 | 0.72 |
| CCC1(CF)CO1 | 0.83 |
| [CH2-]/[O+]=C(\CC)CF | 2.67 |
| [CH2-]/[O+]=C(/CC)CF | 2.79 |